Computed activation energies (gas phase, electronic energies; ±0.6 kcal/mol)

reactant: BrC(C1=[N:2]SCC1)=[CH2:1]
product: BrC1=C2CCS[N:2]2[CH2:1]1
bonds: formed C1–N2
barrier: 47.0 kcal/mol

reactant: C=C(Br)C1=N[S:1][CH2:2][CH2:3]1
product: C=C(Br)/C(N=[S:1])=[CH:3]/[CH3:2]
bonds: broken S1–C2, C3–H4; formed C2–H4
barrier: 82.8 kcal/mol